Hydrogen shift: 6 computed examples (gas phase, electronic energies; closed-shell steps only; machine-learned potential, ±3 kJ/mol)

(barrier; kJ/mol)
CN1C[C@@H]2PN[C@H](P1)[C@H]2CN | CN1C[C@@H]2P[NH2+][C@H]([P-]1)[C@H]2CN | 225
CC[Si](C)(C)N1CCC(=O)C1 | CC[Si](C)(C)[NH+]1CC=C([O-])C1 | 247
CC(C)CN1C=CNC1 | CC(C)C[NH+]1C=C[N-]C1 | 251
CC1(C)CC(O)=CCN1 | CC1(C)C=C(O)[CH-]C[NH2+]1 | 274
CC1=COC(P)=C(F)C1 | CC1=C[OH+]C(P)=C(F)[CH-]1 | 301
C=C=CC1(O)NNCCC1=N | C=C=CC1(O)[NH2+]N[CH-]CC1=N | 314